Isomers by computed energy, kJ/mol (electronic energies, gas phase; best shapes found; ±3 kJ/mol)

CC1=N[C@]2(C)CCC[C@@H]2S1 < C=CC1SC(C)=NC1(C)C < CC(=S)N1CC=CC1(C)C < C=CC1SC(=C)NC1(C)C < C=CC(C)/C(C)=N\C(C)=S < C=CC(SC(C)=N)C(=C)C < C=C(C)/N=C(/C)S/C=C/C < C=CC(=S)C(C)(C)/N=C/C < [C-]#[N+]C(C)(C)C(C=C)SC
0, 77, 86, 128, 154, 174, 176, 188, 206